Computed reactions and barriers (gas phase, electronic energies; products apart; ±3 kJ/mol)

C/C=C/C[C:1](N)([CH3:2])[S:3]C>>C/C=C/C[C:1](N)=[CH2:2].C[SH:3]
broken C1–S3, C2–H4; formed S3–H4
ΔE = 83 kJ/mol, barrier 211 kJ/mol

C/C=C/CC(C)([NH2:1])[S:2][CH3:3]>>C/C=C/CC(C)([NH2+:1][CH3:3])[S-:2]
broken S2–C3; formed N1–C3
ΔE = 94 kJ/mol, barrier 300 kJ/mol

CSC(C)(C/[CH:2]=[CH:1]/C)[NH2:3]>>CS[C@]1(C)C[C@@H:2]([CH2:1]C)[NH:3]1
broken N3–H4; formed C1–H4, C2–N3
ΔE = 25 kJ/mol, barrier 332 kJ/mol

C/C=C/[CH2:1][C:2](C)(SC)[NH2:3]>>C/C=C/[CH3:1].CS[C:2](C)=[NH:3]
broken C1–C2, N3–H4; formed C1–H4
ΔE = 53 kJ/mol, barrier 397 kJ/mol

C/C=C/C[C:1](SC)([CH3:2])[NH2:3]>>C/C=C/C[C:1](SC)=[NH:3].[CH4:2]
broken C1–C2, N3–H4; formed C2–H4
ΔE = 42 kJ/mol, barrier 424 kJ/mol